Isomers by computed energy, eV (gas phase, electronic energies; best shapes found)

| isomer | energy |
|---|---|
| C=CC(N)([SiH3])CO | 0.00 |
| C[C@H]1[SiH2][C@@]1(N)CO | 0.34 ± 0.02 |
| C[C@H]1OC[C@]1(N)[SiH3] | 0.34 ± 0.02 |
| C=[C-]C([NH3+])([SiH3])CO | 2.86 ± 0.02 |

---

| isomer | energy |
|---|---|
| C=C1[SiH2]CC1=N | 0.00 |
| C=C1C[SiH2]C1=N | 0.18 ± 0.02 |
| C=C/N=C1/C[SiH2]1 | 1.23 ± 0.02 |
| C=C1NC12C[SiH2]2 | 2.02 ± 0.02 |

---

| isomer | energy |
|---|---|
| CC(N)(O)C(=N)C=N | 0.00 |
| CC(N)(O)C1=CNN1 | 1.78 ± 0.02 |
| C[C@](N)(O)[C@H]1C=[NH+][N-]1 | 2.39 ± 0.02 |

---

| isomer | energy |
|---|---|
| C=[O+]/C=C\O | 0.00 |
| [OH+]=CC1CO1 | 0.00 |
| C=[O+]/C=C/O | 0.01 ± 0.01 |
| O=CC1C[OH+]1 | 0.10 ± 0.01 |
| C1[OH+][C@H]2O[C@@H]12 | 0.91 ± 0.01 |

---

| isomer | energy |
|---|---|
| C=C=C1CNC(C)O1 | 0.00 |
| NCC#CCCC=O | 0.06 ± 0.02 |
| C=C=C(CN)OC=C | 0.79 ± 0.02 |
| C=C1CC=[O+][C-]1CN | 1.18 ± 0.09 |

---

| isomer | energy |
|---|---|
| N#CC(CC=O)C(=O)C=O | 0.00 |
| N#COC(=O)C/C=C/C=O | 0.21 ± 0.03 |
| N#COC1CC=C(C=O)O1 | 0.61 ± 0.03 |
| N#COC1C=C/C(=C/O)O1 | 0.75 ± 0.03 |
| N#COC/C=C\C(=O)C=O | 0.99 ± 0.03 |

---

| isomer | energy |
|---|---|
| CC(=O)OC/C(C=O)=C(/C)[O-] | 0.00 |
| CC(=O)OCC(=O)/C=C(/C)[O-] | 0.03 ± 0.02 |
| CC(=O)C/C([O-])=C/OC(C)=O | 0.78 ± 0.02 |
| C=C([O-])CC(=O)COC(C)=O | 0.86 ± 0.02 |
| C=C([O-])OC/C(O)=C/C(C)=O | 1.19 ± 0.02 |

---

| isomer | energy |
|---|---|
| C=C1CCOC(C)/C1=N\S | 0.00 |
| C=C1CCOC(C)/C1=[NH+]\[S-] | 0.07 ± 0.03 |
| C=C/C(=N\S)C(=C)CCO | 0.48 ± 0.03 |
| C=C1CCOC(C)=C1N=[SH2] | 1.63 ± 0.03 |

---

| isomer | energy |
|---|---|
| CC(C)C=[OH+] | 0.00 |
| C[C+](C)CO | 0.52 ± 0.01 |
| C[C@H]1[OH+][C@@H]1C | 0.55 ± 0.01 |
| CC(C)=C[OH2+] | 0.73 ± 0.01 |
| C[CH+]CCO | 0.99 ± 0.01 |
| C[C@H]1C[C@H]1[OH2+] | 1.08 ± 0.01 |

---

| isomer | energy |
|---|---|
| CN(C)P/N=C/S | 0.00 |
| CN1PN(C)C1S | 0.61 ± 0.02 |
| CN1P[NH+](C)C1[S-] | 1.13 ± 0.02 |